Calculated reactions, lowest barriers found (electronic energies, gas phase; products apart; closed-shell steps only)

C[C@]1(O)CCC[C@@H]1P
* CCCC(P)C(C)=O, Ea = 82.5 ± 0.6 kcal/mol   ΔE = 1.1 ± 0.6 kcal/mol
* CC(=O)CCCCP, Ea = 83.3 ± 0.6 kcal/mol   ΔE = 2.2 ± 0.6 kcal/mol

CCC#C[C@]1(O)C[C@H](Br)S1
* CCC#CC(=O)CC(S)Br, Ea = 33.0 ± 0.7 kcal/mol   ΔE = -8.4 ± 0.7 kcal/mol
* CCC1=C=C(O)CC(Br)S1, Ea = 38.5 ± 2.1 kcal/mol   ΔE = -2.3 ± 0.7 kcal/mol  ([1,3] shift of a group)
* C=C[S+](Br)[C-](O)C#CCC, Ea = 59.6 ± 2.1 kcal/mol   ΔE = 28.8 ± 0.7 kcal/mol

C=C(S)N(CC)OCN
* CC/N=C(/C)S.NC=O, Ea = 26.8 ± 0.7 kcal/mol   ΔE = -50.9 ± 0.6 kcal/mol
* CC/N=C(\C)S.NC=O, Ea = 34.8 ± 0.6 kcal/mol   ΔE = -48.0 ± 0.6 kcal/mol
* CCN(OCN)C(C)=S, Ea = 41.1 ± 0.6 kcal/mol   ΔE = -17.5 ± 0.6 kcal/mol  ([1,3] hydrogen shift)
* C=O.CC/N=C(/S)CN, Ea = 45.8 ± 0.6 kcal/mol   ΔE = -18.1 ± 0.6 kcal/mol  (loss of formaldehyde)
* C=C(S)/N=C\C.NCO, Ea = 61.4 ± 0.6 kcal/mol   ΔE = -19.2 ± 0.6 kcal/mol